Loss of carbon monoxide, calculated (gas phase, no zero-point energy; products apart; closed-shell steps only; ±0.6 kcal/mol)

barrier, reaction energy in kcal/mol
C[SiH]1CNC(=O)OC1=O | C[SiH]1CNC(=O)O1.[C-]#[O+] | 18 | -26
CO[C@]12C[C@H](C1=O)C(=S)O2 | COC(=O)CC=C=S.[C-]#[O+] | 27 | -16
O=C1OC(Cl)C1=O | O=CC(=O)Cl.[C-]#[O+] | 30 | -4
CC/C(C)=C\C(=O)C(Cl)C=O | CC/C(C)=C\C(O)=C/Cl.[C-]#[O+] | 41 | 10
O=C1CN2N[C@H](O)[C@H]1O2 | C=NNC(O)C=O.[C-]#[O+] | 44 | -15
BOC(=O)C(=O)F | BOC(=O)F.[C-]#[O+] | 47 | -1
O=C(Br)C1(Cl)CCCO1 | ClC1(Br)CCCO1.[C-]#[O+] | 50 | 9
C=C(C)[C@H]1C[C@](C)(O)C(=O)O1 | C=C(C)C(O)CC(C)=O.[C-]#[O+] | 59 | 18
O=C1COC(O)C1=O | O=CCOC=O.[C-]#[O+] | 65 | -8
C=C1OCC1(Br)C(=O)F | C=C1OCC1(F)Br.[C-]#[O+] | 94 | 16